Isomers by computed energy, kJ/mol (gas phase, electronic energies; best shapes found; from a machine-learned potential)

Cc1cc[nH]c1F  0
CC1=CCN=C1F  11 ± 2
CC1=C(F)N=CC1  40 ± 2

C/[O+]=C1/CC=C(C)O1  0
CC=C=C/C(O)=[O+]/C  84 ± 1
CC#CC/C(O)=[O+]/C  98 ± 1
C/C=C1\C/C(=[O+]/C)O1  114 ± 1

CC#CCC(C#N)c1ccc(F)cc1  0
C#C/C(C)=N\C=C\c1ccc(F)cc1  71 ± 4
CC1=C2C[C@@H](C#N)C3=C[C@@H]1C(F)=C[C@H]32  210 ± 4

O=C(Cl)C/C=[P+](\[O-])Br  0
O=PC(Br)CC(=O)Cl  9 ± 2
Cl[C@@]12C[C@@H](O1)P(Br)O2  68 ± 2
C=C(Cl)OP(Br)C=O  76 ± 2

CCCC(C#N)[SiH2]O  0
[C-]#[N+][SiH2]CCCCO  153 ± 2
N=C1[C@@H](O)CC[C@@H]1[SiH3]  172 ± 2
N#CC([SiH3])CCCO  183 ± 2
OCCCC=C=N[SiH3]  236 ± 2
N=C=C([SiH3])CCCO  276 ± 2

C/C(F)=C1/C=CCC1  0
C=CC(C=C)=C(C)F  77 ± 2
C=C/C(=C\C)C(=C)F  85 ± 2
C=C/C(=C/C)C(=C)F  86 ± 2
C=CC1(C=C)CC1F  152 ± 2

CC(=O)CC1=PCC(C)C1  0
C=C1CC(C)CP1C(C)=O  7 ± 3
C=C(O)P1CC(C)CC1=C  59 ± 3
C[C@@H]1C=C2CO[C@@H](C)P2C1  63 ± 3
C=C(C)P(/C=C/C)C(C)=O  87 ± 3
CC(=O)P1C[C@@]2(C)C[C@@]12C  91 ± 3

C=CCCOS(=O)(=O)[O-]  0
O=S(=O)([O-])OCC1CC1  28 ± 3
[CH2-]C1COS(=O)(=O)OC1  269 ± 3
[CH2-]CC1COS(=O)(=O)O1  300 ± 3

CC(C)N1[C]C[SiH](C)C1  0
C#CN(C[SiH2]C)C(C)C  60 ± 3
C=[C-]/[N+](=C\[SiH2]C)C(C)C  145 ± 3
C=[C-]/[N+](=C/[SiH2]C)C(C)C  150 ± 3
C#C[NH+](C[SiH-]C)C(C)C  320 ± 3

OCC1(Cl)C=NOC1  0
ClC1COC=NOC1  44 ± 2
Cl[C@@]12CON[C@@H]1OC2  76 ± 2
ClC[C@@]12CON[C@@H]1O2  95 ± 2
Cl[C@@H]1NOC[C@]12CO2  107 ± 2
C=C(Cl)CO/C=[NH+]\[O-]  129 ± 3
C[C@@]1(Cl)CO[C@H]1N=O  140 ± 3